Computed reactions, easiest found (gas phase, electronic energies; relative to separate molecules; products apart, ions in contact; closed-shell steps only)

reaction, barrier, reaction energy (kcal/mol)
CC(C)[C@]1(N)CN[C@H](C)N1C>>CNC(C)NCC(=N)C(C)C  57.2 ± 0.8  9.6 ± 0.8
CC(C)[C@]1(N)CN[C@H](C)N1C>>CC(=N)N(C)C(C)(N)C(C)C  95.0 ± 2.2  3.0 ± 0.8
NC1=C2CNCC2=CC1>>NC1C=CC2=C1CNC2  34.6 ± 0.6  7.5 ± 0.6
NC1=C2CNCC2=CC1>>[NH-]C1=C2C[NH2+]CC2=CC1  74.9 ± 0.6  47.2 ± 0.6
NC1=C2CNCC2=CC1>>N=C1CCC2=C1CNC2  82.2 ± 0.7  -6.0 ± 0.6
NC1=C2CNCC2=CC1>>C=NCC1=C(N)CC=C1  96.8 ± 2.1  5.8 ± 0.6
NC1=C2CNCC2=CC1>>C/C=C1/CNCC1=C=N  103.5 ± 0.6  18.1 ± 0.6
N#CCC(=O)O.[CH2-][S+](C)C>>C[S+](C)C.N#C/C=C(\[O-])O  2.1 ± 0.7  -23.9 ± 0.7
CC1=CCC(N)(Cl)O1>>CC1=CCC(=N)O1.Cl  14.7 ± 0.6  8.7 ± 0.6
CC1=CCC(N)(Cl)O1>>C/C(Cl)=C/CC(N)=O  44.3 ± 0.6  -11.2 ± 0.6
CC1=CCC(N)(Cl)O1>>CC(=O)[C@H]1C[C@]1(N)Cl  45.3 ± 0.6  12.9 ± 0.6
CC1=CCC(N)(Cl)O1>>C/C(O)=C/CC(=N)Cl  54.7 ± 0.6  4.7 ± 0.6